Calculated reactions (gas phase, no zero-point energy; reactants and products apart; machine-learned potential, ±0.03 eV)

COC(=O)[C:2](C)=[CH2:1].C[N+](=[CH2:3])[O-:4]>>COC(=O)[C:2]1(C)[CH2:1][O:4]N(C)[CH2:3]1
formed C1–O4, C2–C3
activation energy 0.48 eV, ΔE = -1.23 eV

C=[N+:3](C)[O-:4].COC(=O)[C:2](C)=[CH2:1]>>C=[N:3]C.COC(=O)[C:2]1(C)[CH2:1][O:4]1
broken N3–O4; formed C1–O4, C2–O4
activation energy 2.13 eV, ΔE = -0.72 eV

---

C/[CH:2]=[CH:1]/Oc1ccccc1.C[N+](=[CH2:3])[O-:4]>>CN1[CH2:3][C@@H:1](Oc2ccccc2)[C@H:2](C)[O:4]1
formed C1–C3, C2–O4
activation energy 0.82 eV, ΔE = -1.44 eV

---

C/C=C/[CH:2]=[CH2:1].C[N+](=[CH2:3])[O-:4]>>C/C=C/[CH:2]1[CH2:1][CH2:3]N(C)[O:4]1
formed C1–C3, C2–O4
activation energy 0.55 eV, ΔE = -1.22 eV

C=C/[CH:1]=[CH:2]/C.C[N+](=[CH2:3])[O-:4]>>C=C[C@@H:1]1[C@@H:2](C)[CH2:3]N(C)[O:4]1
formed C1–O4, C2–C3
activation energy 0.66 eV, ΔE = -1.14 eV

C/C=C/[CH:2]=[CH2:1].C[N+](=[CH2:3])[O-:4]>>C/C=C/[CH:2]1[CH2:1][O:4]N(C)[CH2:3]1
formed C1–O4, C2–C3
activation energy 0.67 eV, ΔE = -1.11 eV

C=C/[CH:1]=[CH:2]/C.C[N+](=[CH2:3])[O-:4]>>C=C[C@@H:1]1[C@@H:2](C)[O:4]N(C)[CH2:3]1
formed C1–C3, C2–O4
activation energy 0.70 eV, ΔE = -1.23 eV

---

C/C=C/c1ccc(C)[cH:1]c1.C[N+](=[CH2:2])[O-:3]>>C/C=C/c1ccc(C)[c:1]([CH2:2]N(C)[OH:3])c1
broken C1–H4; formed C1–C2, H4–O3
activation energy 1.49 eV, ΔE = -0.97 eV